Computed reactions, easiest found (gas phase, electronic energies; relative to separate molecules; from a machine-learned potential, ±0.8 kcal/mol)

# C=C(C)OC(F)(F)F.Oc1ccccc1
→ C[C@@]1(OC(F)(F)F)C[C@H]2C=C[C@]1(O)C=C2: Ea = 39 kcal/mol, reaction energy +4 kcal/mol  ([4+2] cycloaddition)
→ C[C@@]1(OC(F)(F)F)C[C@]2(O)C=C[C@H]1C=C2: Ea = 39 kcal/mol, reaction energy +5 kcal/mol  ([4+2] cycloaddition)
→ C[C@@]1(OC(F)(F)F)C[C@@H]2C=C[C@H]1C=C2O: Ea = 40 kcal/mol, reaction energy +2 kcal/mol  ([4+2] cycloaddition)
→ C=C(CC1C=CC(O)=CC1)OC(F)(F)F: Ea = 56 kcal/mol, reaction energy +13 kcal/mol  (addition)
→ C=C(C[C@H]1C=C[C@H](O)C=C1)OC(F)(F)F: Ea = 86 kcal/mol, reaction energy +17 kcal/mol  (addition)

---

# C=C(C)CCl.Oc1ccccc1
→ CC(C)(CCl)C1C=CC=CC1=O: Ea = 34 kcal/mol, reaction energy -5 kcal/mol  (addition)
→ C[C@@H](CCl)C[C@@H]1C=CC=CC1=O: Ea = 37 kcal/mol, reaction energy -4 kcal/mol  (addition)
→ C[C@@H](CCl)C[C@H]1C=CC=CC1=O: Ea = 37 kcal/mol, reaction energy -6 kcal/mol  (addition)
→ C[C@@]1(CCl)C[C@H]2C=C[C@]1(O)C=C2: Ea = 38 kcal/mol, reaction energy +5 kcal/mol  ([4+2] cycloaddition)
→ CC(C)(CCl)Oc1ccccc1: Ea = 47 kcal/mol, reaction energy -15 kcal/mol  (addition)
→ C=C(CCl)CC1C=CC=C(O)C1: Ea = 53 kcal/mol, reaction energy +11 kcal/mol  (addition)
→ C=C(CCl)CC1(O)C=CC=CC1: Ea = 59 kcal/mol, reaction energy +12 kcal/mol  (addition)
→ C/C(=C/C1C=CCC=C1O)CCl: Ea = 63 kcal/mol, reaction energy +9 kcal/mol  (addition)